Calculated reactions (electronic energies, gas phase; products apart; ±0.7 kcal/mol)

reactant: CP(/[CH:1]=C/C=[N:2]/B(O)O)[CH3:3]
product: CP1[CH:1](/C=C\[NH:2]B(O)O)[CH2:3]1
bonds: broken C3–H4; formed C1–C3, N2–H4
reaction energy: -1.9 kcal/mol
barrier: 55.0 kcal/mol

reactant: CP(C)/C=[CH:1]/C=[N:2]/B(O)O
product: CP(C)C=[C:1]=C[NH:2]B(O)O
bonds: broken C1–H3; formed N2–H3
reaction energy: 8.7 kcal/mol
barrier: 66.5 kcal/mol

reactant: CP(C)/C=[CH:1]/[CH:2]=N/B(O)O
product: CP(C)C=[CH2:1].OB(O)[N+]#[C-:2]
bonds: broken C1–C2, C2–H3; formed C1–H3
reaction energy: 22.3 kcal/mol
barrier: 91.2 kcal/mol